Calculated reactions and barriers (gas phase, electronic energies; relative to separate molecules; products apart, ions in contact; closed-shell steps only)

FC([C:2]#CC#[CH:1])[C:3]1=[CH:4]B1>>F[C@H]1[C:2]2=C=C=[CH:1][C@@H:4]3B[C@:3]123
formed C1–C4, C2–C3
energy change 56.5 ± 0.6 kcal/mol; Ea = 57.7 ± 0.6 kcal/mol

FC([C:2]#CC#[CH:1])[C:3]1=[CH:4]B1>>FC1[C:2]2=[C:3]1B[CH:4]=[CH:1]C#C2
broken C3–C4; formed C1–C4, C2–C3
energy change 5.6 ± 0.6 kcal/mol; Ea = 57.7 ± 0.6 kcal/mol

C#CC#C[CH:1](F)[C:2]1=C[BH:3]1>>C#CC#C/[C:1](F)=[CH:2]\C=[BH:3]
broken C1–H4, C2–B3; formed C2–H4
energy change 12.6 ± 0.6 kcal/mol; Ea = 59.1 ± 0.6 kcal/mol

C#C[C:1]#[C:2][CH:3](F)C1=CB1>>C#C[C:1]1=[CH:2][C:3]1(F)C1=CB1
broken C3–H4; formed C1–C3, C2–H4
energy change 10.7 ± 0.6 kcal/mol; Ea = 66.0 ± 0.6 kcal/mol

C#CC#CC(F)[C:1]1=[CH:2][BH:3]1>>C#CC#CC(F)[C:1]#[C:2][BH2:3]
broken C1–B3, C2–H4; formed B3–H4
energy change 12.9 ± 0.6 kcal/mol; Ea = 75.2 ± 0.7 kcal/mol

FC(C1=[CH:3]B1)[C:2]#CC#[CH:1]>>FC1C2=[C:3](B2)[CH:1]=C=C=[CH:2]1
broken C3–H4; formed C1–C3, C2–H4
energy change -6.4 ± 0.7 kcal/mol; Ea = 96.4 ± 0.6 kcal/mol

---

CCCO[CH:1]([NH2:2])[O:3]N>>CCCO[CH:1]=[NH:2].N[OH:3]
broken C1–O3, N2–H4; formed O3–H4
energy change 11.0 ± 0.6 kcal/mol; Ea = 48.0 ± 0.6 kcal/mol

C[CH2:1][CH2:2][O:3]C(N)ON>>C[CH:1]=[CH2:2].NOC(N)[OH:3]
broken C1–H4, C2–O3; formed O3–H4
energy change 13.8 ± 0.6 kcal/mol; Ea = 72.3 ± 0.6 kcal/mol

---

C[C@@H:1]1[CH2:2][O:3][C@@H:4]1NCCO>>C/[CH:1]=[CH:4]\NCCO.[CH2:2]=[O:3]
broken C1–C2, O3–C4
energy change 17.0 ± 0.6 kcal/mol; Ea = 30.9 ± 0.6 kcal/mol

C[C@@H:1]1[CH2:2][O:3][C@@H:4]1NCCO>>C[CH:1]=[CH2:2].OCCN[CH:4]=[O:3]
broken C1–C4, C2–O3
energy change -7.2 ± 0.6 kcal/mol; Ea = 58.0 ± 0.6 kcal/mol

C[C@@H]1CO[C@@H]1N[CH2:1][CH2:2][OH:3]>>C[C@@H]1CO[C@@H]1N[CH:1]=[CH2:2].[OH2:3]
broken C1–H4, C2–O3; formed O3–H4
energy change 11.6 ± 0.6 kcal/mol; Ea = 82.2 ± 0.6 kcal/mol

---

C1O[C@H]1[C@@H:4]1[CH2:1]O[O:2][O:3]1>>C1OC1[CH:4]=[O:3].[O+](=[CH2:1])[O-:2]
broken C1–C4, O2–O3
energy change 4.3 ± 0.3 kcal/mol; Ea = 20.6 ± 0.3 kcal/mol

C1O[O:1][O:2][C@@H:3]1[C@H:4]1C[O:5]1>>C1O[O:1][CH:4](C[OH:5])[C:3]1=[O:2]
broken O1–O2, C3–H6, C4–O5; formed O1–C4, O5–H6
energy change -76.2 ± 0.3 kcal/mol; Ea = 55.4 ± 2.0 kcal/mol

---

C/C=C(/C1=[C:2]=CC=C1)[CH3:1]>>C/C=C1/C2=CC=C[CH:2]2[CH2:1]1
broken C1–H3; formed C1–C2, C2–H3
energy change -41.7 ± 2.0 kcal/mol; Ea = 19.5 ± 2.0 kcal/mol

---

CO[C@@H](C)O[C@@H:1]([CH3:2])[F:3]>>COC(C)O[CH:1]=[CH2:2].[FH:3]
broken C1–F3, C2–H4; formed F3–H4
energy change 21.2 ± 0.6 kcal/mol; Ea = 52.2 ± 0.6 kcal/mol

CO[C@@H:1]([CH3:2])[O:3][C@@H](C)F>>CC(F)[OH:3].CO[CH:1]=[CH2:2]
broken C1–O3, C2–H4; formed O3–H4
energy change 20.0 ± 0.6 kcal/mol; Ea = 61.0 ± 0.6 kcal/mol

C[C@@H](F)O[C@@H:2]([O:1]C)[CH3:3]>>CC(F)O[CH:2]=[CH2:3].C[OH:1]
broken O1–C2, C3–H4; formed O1–H4
energy change 24.2 ± 0.6 kcal/mol; Ea = 77.5 ± 0.6 kcal/mol

C[O:1][C@@H:2](C)[O:3][C@@H:4](C)F>>C[CH:2]=[O:3].C[O:1][CH:4](C)F
broken O1–C2, O3–C4; formed O1–C4
energy change 11.3 ± 0.6 kcal/mol; Ea = 79.7 ± 0.6 kcal/mol

CO[C@@H:1](C)[O:2][C@@H:3](C)F>>CO[C:1](C)=[O:2].C[CH2:3]F
broken C1–H4, O2–C3; formed C3–H4
energy change -4.5 ± 0.6 kcal/mol; Ea = 96.7 ± 2.1 kcal/mol

---

CCC/[C:1]([Cl:2])=[N:3]/[C:4](C)(N)OC>>CCC[C:1]#[N:3].CO[C:4](C)=[NH2+].[Cl-:2]
broken C1–Cl2, N3–C4
energy change -10.0 ± 0.8 kcal/mol; Ea = 14.8 ± 0.8 kcal/mol

CC[CH2:1]/[C:2](=N/C(C)(N)OC)[Cl:3]>>CC[CH:1]=[C:2]=NC(C)(N)OC.[ClH:3]
broken C1–H4, C2–Cl3; formed Cl3–H4
energy change 28.9 ± 0.8 kcal/mol; Ea = 36.6 ± 0.8 kcal/mol

CCC/C(Cl)=N/[C:1](C)([NH2:2])[O:3]C>>CCC/C(Cl)=N/[C:1](C)=[NH:2].C[OH:3]
broken C1–O3, N2–H4; formed O3–H4
energy change 11.4 ± 0.8 kcal/mol; Ea = 56.6 ± 0.8 kcal/mol

CCC/C(Cl)=N/[C:1](N)([CH3:2])[O:3]C>>CCC/C(Cl)=N/[C:1](N)=[CH2:2].C[OH:3]
broken C1–O3, C2–H4; formed O3–H4
energy change 19.9 ± 0.8 kcal/mol; Ea = 60.8 ± 0.8 kcal/mol

CCC/C(Cl)=N/[C:1](C)([NH2:2])[O:3][CH3:4]>>CCC/C(Cl)=N/[C:1](C)=[O:3].[NH2:2][CH3:4]
broken C1–N2, O3–C4; formed N2–C4
energy change 1.3 ± 0.8 kcal/mol; Ea = 70.3 ± 0.8 kcal/mol

CC[CH2:1]/C(Cl)=[N:2]/C(C)(N)OC>>CC/[CH:1]=C(\Cl)[NH:2]C(C)(N)OC
broken C1–H3; formed N2–H3
energy change 9.1 ± 0.8 kcal/mol; Ea = 71.4 ± 0.8 kcal/mol

---

CB(P)O[CH:1]=S.F[CH2:2][BH-:3]1C[SH+]1>>CB(P)O[C:1](=S)[BH-:3]1C[SH+]1.F[CH3:2]
broken C1–H4, C2–B3; formed C1–B3, H4–C2
energy change -10.4 ± 0.8 kcal/mol; Ea = 42.6 ± 0.8 kcal/mol

CB(P)[O:1][CH:2]=S.F[CH2:3][BH-]1C[SH+]1>>CB(P)[OH:1].F[CH:3]([BH-]1C[SH+]1)[CH:2]=S
broken O1–C2, C3–H4; formed O1–H4, C2–C3
energy change -11.2 ± 0.8 kcal/mol; Ea = 72.1 ± 0.8 kcal/mol